Computed activation energies (electronic energies, gas phase; relative to separate molecules; closed-shell steps only)

{"reactant": "N#COCC1CO1", "reactions_kcal_mol": [{"product": "C=C1CO1.N=C=O", "barrier": 46.5, "error": 0.5, "type": "loss of isocyanic acid"}, {"product": "CC(=O)COC#N", "barrier": 61.9, "error": 2.1}, {"product": "N#CO/C=C/CO", "barrier": 66.1, "error": 0.5}, {"product": "N#CO/C=C\\CO", "barrier": 67.8, "error": 0.5}, {"product": "C=C1CO1.N#CO", "barrier": 72.0, "error": 0.5}, {"product": "[C]1N[C@H]2O[C@H]2CO1", "barrier": 89.9, "error": 0.7}]}

---

{"reactant": "CC1=C(C)C(CO)CSC1", "reactions_kcal_mol": [{"product": "C=C(C)[C@H](C)[C@H](C=S)CO", "barrier": 69.0, "error": 0.7}, {"product": "C[C@H]1[C@@H]2CO[C@@]1(C)CSC2", "barrier": 76.5, "error": 0.7}, {"product": "C=O.CC1=C(C)CSCC1", "barrier": 90.8, "error": 0.7, "type": "loss of formaldehyde"}]}

---

{"reactant": "O=N[C@H](CO)[C@@H](O)C#CO", "reactions_kcal_mol": [{"product": "O=CC#CO.OC/C=N\\O", "barrier": 30.8, "error": 0.7}, {"product": "O=[NH+][C@H](CO)[C@@H](O)C#C[O-]", "barrier": 31.4, "error": 0.7, "type": "[1,6] hydrogen shift"}, {"product": "O=C=C[C@H](O)[C@@H](CO)N=O", "barrier": 33.9, "error": 0.7}, {"product": "O.O=C=C=CC(CO)N=O", "barrier": 48.2, "error": 0.8, "type": "loss of water"}, {"product": "O=N[C@@H]1CO[C@@H]([C]O)[C@@H]1O", "barrier": 59.3, "error": 0.7}, {"product": "O=N[C@@H]1COC(O)=C[C@@H]1O", "barrier": 72.2, "error": 0.7}]}

---

{"reactant": "C#CC=C=CCl.PC1C=C1", "reactions_kcal_mol": [{"product": "P[C@H]1[C@@H]2C=C=C/C(=C/Cl)[C@H]12", "barrier": 13.1, "error": 0.7, "type": "[4+2] cycloaddition"}, {"product": "C#C[C@H](C#CCl)[C@H]1C[C@H]1P", "barrier": 25.9, "error": 0.7, "type": "addition"}]}

---

{"reactant": "CC1=C(O)[C@H](C)[C@]12CN[C@@H]2S", "reactions_kcal_mol": [{"product": "CC1=C(O)[C@H](C)[C@]12C[NH2+][C@@H]2[S-]", "barrier": 28.4, "error": 0.8, "type": "[1,3] hydrogen shift"}, {"product": "CC1=C(O)[C@H](C)[C@@H]1CNC=S", "barrier": 64.1, "error": 0.8}]}

---

{"reactant": "C=C(O)[C@]1(Cl)C[C@@H](C)S1", "reactions_kcal_mol": [{"product": "C=CCC(S)(Cl)C(=C)O", "barrier": 57.1, "error": 2.1}, {"product": "CC(=O)[C@]1(Cl)C[C@@H](C)S1", "barrier": 59.3, "error": 0.6, "type": "[1,3] hydrogen shift"}, {"product": "C=C(O)C(=S)Cl.C=CC", "barrier": 62.1, "error": 2.1, "type": "retro-[2+2] cycloaddition"}]}